[R]C1=CC(=O)C=CC1=O with methanethiol (addition): calculated barriers against R (gas phase, electronic energies; relative to separate molecules; lowest routes found; ±4 kJ/mol)

R = dimethylphosphino: CP(C)C1=CC(=O)C=CC1=O.CS → CSC1CC(=O)C(P(C)C)=CC1=O

| R | barrier (kJ/mol) | reaction energy (kJ/mol) |
|---|---|---|
| dihydroxyboryl | 187 | -81 |
| bromo | 191 | -82 |
| dimethylphosphino | 193 | -82 |
| methyl | 198 | -71 |
| trifluoromethoxy | 199 | -64 |